Isomers by computed energy, kJ/mol (gas phase, no zero-point energy; best shapes found; ±1.8 kJ/mol)

Cc1ocnc1C(C)O  0
CC#CC(C)(O)NC=O  102
CC(O)=C=C(C)OC=N  168

CC(=O)[SiH](C)Cl  0
CC(=O)[SiH2]CCl  185
C=C(O)[SiH2]CCl  210
C/C(O)=[SiH]/CCl  298